Calculated reactions, lowest barriers found (electronic energies, gas phase; products apart; closed-shell steps only)

{"reactant": "N#CC(=O)Cl", "reactions_kcal_mol": [{"product": "O=C1N=C1Cl", "reaction_energy": 33.6, "barrier": 52.0, "error": 0.3}, {"product": "O=C=C=NCl", "reaction_energy": 61.8, "barrier": 73.0, "error": 0.4, "type": "[1,3] shift of a group"}]}


{"reactant": "C/C=C(\\C)C(N)COC", "reactions_kcal_mol": [{"product": "C/C=C(C)/C=C/OC.N", "reaction_energy": 6.5, "barrier": 76.0, "error": 0.7, "type": "loss of ammonia"}, {"product": "C/C=C/C.COCC=N", "reaction_energy": 19.6, "barrier": 76.7, "error": 2.1}, {"product": "C.C/C=C(\\C)C(N)C=O", "reaction_energy": -2.6, "barrier": 87.5, "error": 2.1, "type": "loss of methane"}]}


{"reactant": "CC#[N+]C(C)(C)C", "reactions_kcal_mol": [{"product": "CC#[N+]CC(C)C", "reaction_energy": 5.8, "barrier": 37.2, "error": 0.5}, {"product": "C[N+]#CC(C)(C)C", "reaction_energy": 5.2, "barrier": 68.2, "error": 0.5}, {"product": "CC1=[N+](C)C1(C)C", "reaction_energy": 26.8, "barrier": 97.5, "error": 0.5}]}